Calculated reaction energies (gas phase, electronic energies; reactants and products apart)

reaction, reaction energy (kcal/mol)
CC(=O)OC[Si](C)(C)C.c1c[nH]cn1>>CC(=O)n1ccnc1.C[Si](C)(C)CO  9.2 ± 1.0
COC(=O)COC(F)(F)F.c1c[nH]cn1>>COC(O)(COC(F)(F)F)n1ccnc1  -0.8 ± 1.1
COC(=O)COC(F)(F)F.c1c[nH]cn1>>CO.O=C(COC(F)(F)F)n1ccnc1  10.3 ± 1.1
COC(=O)COC(F)(F)F.c1c[nH]cn1>>COC(O)(COC(F)(F)F)c1ncc[nH]1  -8.1 ± 1.1
COC(=O)COC(F)(F)F.c1c[nH]cn1>>O=C(COC(F)(F)F)OCC1CN=CN1  -3.9 ± 1.1
COC(=O)CCC(C)=O.c1c[nH]cn1>>COC(O)(CCC(C)=O)n1ccnc1  -0.9 ± 1.0
COC(=O)CC#N.c1c[nH]cn1>>COC(=O)CC1=N[C@@H]2C=N[C@H]1N2  19.1 ± 0.8
COC(=O)CC#N.c1c[nH]cn1>>C1=NCN=C1.CO/C(O)=C/C#N  33.5 ± 0.8
COC(=O)CC#N.c1c[nH]cn1>>COC(=O)C=C=NC1CN=CN1  18.7 ± 0.8
COC(=O)CC#N.c1c[nH]cn1>>CO/C(=C/C#N)OC1CN=CN1  20.4 ± 0.8
COC(=O)CC#N.c1c[nH]cn1>>COC(=O)CC(=N)C1C=NC=N1  7.2 ± 0.8
COC(=O)CC#N.c1c[nH]cn1>>COC(O)(CC#N)n1ccnc1  0.3 ± 0.8
CC(=O)OCCC(=O)O.c1c[nH]cn1>>CC(=O)OCCC(=O)OC1CN=CN1  1.0 ± 1.0
C=CC(=C)C.CC(=O)OCN>>C=C(OCN)OC(C)C(=C)C  14.2 ± 0.8
C=CC(=C)C.CC(=O)OCN>>C=C(C)C(C)NCOC(C)=O  -13.8 ± 0.8
C=CC(=C)C.CC(=O)OCN>>C=C(C)[C@@H](C)[C@@H](N)OC(C)=O  -21.6 ± 0.8
C=CC(=C)C.COCC(=O)OC>>C=CC(=C)CC(O)(COC)OC  2.4 ± 0.5
C=CC(=C)C.COCC(=O)OC>>C=C(C)CCO/C(=C/OC)OC  18.1 ± 0.5
C=CC(=C)C.COCC(=O)OC>>C=C=C(C)COC(COC)OC  27.5 ± 0.5
C=CC(=C)C.CC(=O)OCCl>>CC1=CCOC(C)(OCCl)C1  -11.1 ± 0.8
C=CC(=C)C.CC(=O)OCCl>>C=C(C)C(CC(C)=O)OCCl  -2.9 ± 0.8
C=CC(=C)C.CC(=O)OCCl>>C=C[C@@]1(C)C[C@@H]1Cl.CC(=O)O  -0.1 ± 0.8